Easiest reactions found, calculated (electronic energies, gas phase; reactants and products apart; machine-learned potential, ±0.7 kcal/mol)

C=CC=C.CSC(=O)COc1ccccc1
  C=C=CCC(O)(COc1ccccc1)SC   barrier 53.8 kcal/mol, ΔE = +8.9 kcal/mol  (addition)


Br.C=CCC(=O)SC
  C=CCC(O)(Br)SC   barrier 18.1 kcal/mol, ΔE = +0.6 kcal/mol  (addition)
  C=CCC(=O)Br.CS   barrier 22.5 kcal/mol, ΔE = +6.5 kcal/mol
  CSC(=O)CCCBr   barrier 35.7 kcal/mol, ΔE = -22.7 kcal/mol  (addition)


C#CCC(=O)SC.C=CO
  C#C/C=C(\O)SC.CC=O   barrier 24.2 kcal/mol, ΔE = +2.5 kcal/mol
  C=C(CC=O)CC(=O)SC   barrier 25.8 kcal/mol, ΔE = -48.2 kcal/mol  (addition)
  C#C/C=C(/OC(C)O)SC   barrier 32.4 kcal/mol, ΔE = -6.9 kcal/mol  (addition)
  C#CCC(O)(OC=C)SC   barrier 38.5 kcal/mol, ΔE = -1.0 kcal/mol  (addition)
  C#CCC(=O)OC=C.CS   barrier 40.6 kcal/mol, ΔE = -0.5 kcal/mol
  C=COC(=C)CC(=O)SC   barrier 51.6 kcal/mol, ΔE = -31.6 kcal/mol  (addition)